Calculated relative energies of isomers, kcal/mol (gas phase, no zero-point energy; best shapes found; from a machine-learned potential)

isomer,energy
CC(=S)O[C@]1(F)NCS[C@H]1C,0.0
CC(=O)SC/N=C(\F)C(C)S,0.6 ± 0.8
C=N[C@](O)(F)[C@H](C)SC(C)=S,7.5 ± 0.8
C=N[C@@]1(F)O[C@](C)(S)S[C@H]1C,7.9 ± 0.8
C=N[C@@](F)(OC(C)=S)[C@H](C)S,17.1 ± 0.8

isomer,energy
N=C1OCC(F)(C=O)S1,0.0
N#CSC(F)(C=O)CO,8.7 ± 0.6
O=C1N[C]SC1(F)CO,16.8 ± 0.6

isomer,energy
CC(=O)C[C@@H]1CC[C@@H]([SiH3])C1,0.0
C/C(O)=C/[C@@H]1CC[C@@H]([SiH3])C1,10.3 ± 0.7
CC(=O)/C=C/CCC(C)[SiH3],14.9 ± 0.7
CCC([SiH3])C/C=C\C(C)=O,16.4 ± 0.7

isomer,energy
O=C=C1CSNCC1=O,0.0
O=C=C1CSNC=C1O,11.5 ± 0.6
O=C=C1CSN2CC12O,27.3 ± 0.7
O=C=C=CSNCC=O,34.3 ± 0.7
C=C(C=O)C(=O)CN=S,36.0 ± 2.1

isomer,energy
CO[C@@H](C)C(=O)C[C@H](C)CF,0.0
CO[C@@H](C)/C(O)=C/[C@H](C)CF,7.5 ± 0.8
C[C@H](CF)C[C@]1(O)CO[C@H]1C,10.0 ± 0.8

isomer,energy
C[C@@H]1C[C@@H](F)C=P1,0.0
CC1CP1/C=C/F,17.6 ± 0.5
C/C=C/P=C\CF,21.0 ± 0.5
C=CCP/C=C/F,23.0 ± 0.5
C=C(C)/P=C\CF,23.5 ± 0.5
C=CC/P=C/CF,24.8 ± 0.5
C=CC/P=C\CF,25.7 ± 0.5

isomer,energy
CCCC(C)=O,0.0
OC1CCCC1,2.2 ± 0.2
CCCCC=O,7.0 ± 0.2

isomer,energy
S=C(Cl)C#CC#CNBr,0.0
ClC1=C(C#C/C=N\Br)S1,11.5 ± 0.6
ClC1=C=C(C#CNBr)S1,60.2 ± 0.7

isomer,energy
COC1=C(C)[SiH](O)NCO1,0.0
COC(=O)/C(C)=[Si](\C)NO,71.6 ± 0.7
COC(=O)[C@@]1(C)C[Si@H]1NO,73.2 ± 0.7
COC1=C(C)[SiH](NO)CO1,77.6 ± 0.7
COC(OC)=C(C)/[SiH]=N/O,122.1 ± 0.7

isomer,energy
NC(=O)N/C=C/C(N)S,0.0
N=C(O)N/C=C/C(N)S,15.7 ± 0.6
N=C(O)N/C=C/C([NH3+])[S-],35.0 ± 0.6